Computed activation energies (gas phase, no zero-point energy; relative to separate molecules; from a machine-learned potential, ±0.5 kcal/mol)

From CBC.CC(=O)F
  CB(C)OC(C)F   activation energy 7.8 kcal/mol  (addition)
  CB(C)F.CC=O   activation energy 14.2 kcal/mol
  CBOC(C)(C)F   activation energy 22.4 kcal/mol
  CB(C)CC(=O)F.[H][H]   activation energy 29.5 kcal/mol